Calculated reactions, lowest barriers found (gas phase, no zero-point energy; relative to separate molecules; ±0.8 kcal/mol)

Start: C=CC(F)ON.OC(=S)OCS
* C=C[C@H](F)ON[C@](O)(S)OCS, barrier 39.4 kcal/mol, reaction energy +2.4 kcal/mol
* NO/C(F)=C/CSC(O)OCS, barrier 50.8 kcal/mol, reaction energy +6.0 kcal/mol